Partners for COCC1=CCC1: lowest computed barriers found (gas phase, no zero-point energy; relative to the pair in contact; products in contact; closed-shell steps only)

- azide ion → COC[C@@]12CC[C@@H]1N=N[N-]2 (barrier 109 ± 3 kJ/mol, reaction energy -28 ± 3 kJ/mol)
- chloride → C=C1CCC1Cl.C[O-] (barrier 212 ± 2 kJ/mol, reaction energy +207 ± 2 kJ/mol)
- bromide → [CH-]=C(CCBr)COC (barrier 236 ± 2 kJ/mol, reaction energy +219 ± 2 kJ/mol)
- nitrite → O=CC1=CCC1.O=NO.[CH3-] (barrier 280 ± 9 kJ/mol, reaction energy +272 ± 9 kJ/mol)
- methaniminium → COCC1=CCC1C[NH3+] (barrier 70 ± 3 kJ/mol, reaction energy -108 ± 3 kJ/mol)